Computed reactions and their energies (electronic energies, gas phase; reactants and products apart; closed-shell steps only; machine-learned potential, ±0.7 kcal/mol)

C=C1NC[C@]2(O)[C@H]1[C@]2(C)C=O
* C[C@@]12[C@@H](O)CC3=NC[C@]1(O)[C@H]32, energy change +18.1 kcal/mol

C[C@H]1CC[C@@]1(O)CCl
* CC1CC/C1=C\Cl.O, energy change +19.1 kcal/mol
* CC1=C(CCl)CC1.O, energy change +17.7 kcal/mol
* CC1CC=C1CCl.O, energy change +20.5 kcal/mol
* CCC(C)C(=O)CCl, energy change -11.0 kcal/mol
* CCCCC(=O)CCl, energy change -10.4 kcal/mol
* CC1CCC1=O.CCl, energy change +13.5 kcal/mol

CC1=C(F)C(=N)C(=O)C1
* CC1=C(F)C(=N)C(O)=C1, energy change +9.0 kcal/mol
* CC1=CC(=O)C(N)=C1F, energy change +1.7 kcal/mol
* C/C(=C\F)CC(=O)C#N, energy change +9.6 kcal/mol

O=C1C[C@](S)(Cl)C[C@@H]1CBr
* Cl.O=C1C=C(S)CC1CBr, energy change +7.8 kcal/mol
* Cl.O=C1CC(=S)CC1CBr, energy change +14.3 kcal/mol
* Cl.O=C1CC(S)=CC1CBr, energy change +14.8 kcal/mol
* O[C@]12C[C@](Cl)(C[C@@H]1CBr)S2, energy change +15.6 kcal/mol
* O=C1CC(Cl)=CC1CBr.S, energy change +19.1 kcal/mol
* O=C1CC(Cl)(CCCBr)S1, energy change +3.4 kcal/mol
* OC1=C[C@](S)(Cl)C[C@@H]1CBr, energy change +9.4 kcal/mol
* OC1=C(CBr)CC(S)(Cl)C1, energy change +9.8 kcal/mol
* CC(CBr)C(=O)CC(=S)Cl, energy change +13.6 kcal/mol
* CC(=O)C(CBr)CC(=S)Cl, energy change +12.3 kcal/mol
* CC(S)(Cl)CC(=C=O)CBr, energy change +21.0 kcal/mol

C=CC/C(CC)=N\CC
* C=CC.CC=C=NCC, energy change +30.6 kcal/mol
* C=C.C=CC/C=N/CC, energy change +27.8 kcal/mol

CC=S.N#Cc1ccco1
* C[C@H]1S[C@]2(C#N)C=C[C@H]1O2, energy change -10.4 kcal/mol
* C=CSC(=N)c1ccco1, energy change -9.4 kcal/mol
* C=CSC1CC=C(C#N)O1, energy change -2.5 kcal/mol
* C=CSC1C=C(C#N)OC1, energy change -0.4 kcal/mol
* C=CS[C@H]1C=CO[C@@H]1C#N, energy change 0.0 kcal/mol
* C[C@H]1N=C=C2OC=C[C@@H]2S1, energy change +32.9 kcal/mol

CC#CC(N)(C#CO)CN
* CC#CC(N)(C=C=O)CN, energy change -32.7 kcal/mol
* C=N.CC=C=C(N)C#CO, energy change +21.2 kcal/mol
* C=C=C1/C(=C/O)C1(N)CN, energy change +1.2 kcal/mol

C=C(C)OC#N.C[C@H]1C(N)[C@@H]1C
* C[C@@H](C[C@@]1(C)[C@@H](C)[C@H]1N)OC#N, energy change -25.9 kcal/mol